Computed reactant, transition state and product (gas phase, no zero-point energy; machine-learned potential, ±0.5 kcal/mol)

C/C=N/C1NO1 → C/C=N/C=[NH+]/[O-] (ring opening)

Start (Å)
C 0.8 -1.8 0.6
C 0.0 -0.5 0.4
N -0.4 -0.1 -0.7
C -1.1 1.2 -0.7
N -0.4 2.3 -1.1
O -0.9 2.1 0.3
H 1.0 -2.2 -0.4
H 0.2 -2.5 1.2
H 1.7 -1.6 1.1
H -0.2 0.1 1.3
H -2.1 1.1 -1.1
H 0.6 2.1 -1.0

Saddle point (Å), 39.4 kcal/mol above the start
C 0.7 -1.9 0.5
C -0.1 -0.6 0.5
N -0.2 -0.0 -0.6
C -0.9 1.2 -0.7
N -0.3 2.3 -1.1
O -0.6 3.0 0.1
H 1.1 -2.2 -0.4
H 0.0 -2.7 0.9
H 1.5 -1.9 1.3
H -0.5 -0.2 1.4
H -1.9 1.2 -0.5
H 0.7 2.2 -1.3

Product (Å), -8.9 kcal/mol from the start
C 0.6 -2.1 0.4
C -0.1 -0.8 0.5
N 0.1 0.2 -0.3
C -0.6 1.4 -0.1
N -0.3 2.3 -0.9
O -0.8 3.5 -1.0
H 1.3 -2.0 -0.4
H -0.1 -2.9 0.2
H 1.2 -2.3 1.3
H -0.9 -0.7 1.3
H -1.4 1.5 0.6
H 0.4 2.1 -1.6

Bond lengths, start to saddle to product (Å; atoms in order): C4-O6 1.39, 2.00, 2.31


CC(C)N1CCCC1F → CC(C)N1C=CCC1.F (loss of hydrogen fluoride)

Start (Å)
C 1.8 0.9 1.5
C 0.7 1.2 0.4
C -0.5 2.0 0.9
N 0.3 -0.1 -0.2
C -0.5 -1.0 0.5
C -0.7 -2.2 -0.4
C -0.5 -1.6 -1.8
C -0.1 -0.1 -1.6
F -1.3 0.7 -1.8
H 1.3 0.4 2.3
H 2.6 0.4 1.1
H 2.1 1.9 1.8
H 1.2 1.7 -0.4
H -0.9 1.5 1.7
H -1.2 2.2 0.1
H -0.1 3.0 1.3
H -1.5 -0.6 0.7
H -0.1 -1.3 1.5
H -1.7 -2.7 -0.3
H 0.1 -2.9 -0.2
H -1.4 -1.6 -2.4
H 0.3 -2.1 -2.4
H 0.7 0.3 -2.2

Saddle point (Å), 35.3 kcal/mol above the start
C 1.3 1.1 1.7
C 0.8 1.2 0.3
C -0.4 2.1 0.2
N 0.5 -0.1 -0.2
C -0.1 -1.2 0.6
C -0.3 -2.3 -0.5
C -0.6 -1.5 -1.7
C 0.2 -0.3 -1.5
F -2.4 -0.1 -0.5
H 0.5 0.7 2.4
H 2.2 0.4 1.8
H 1.7 2.0 2.1
H 1.7 1.6 -0.3
H -1.3 1.6 0.6
H -0.6 2.4 -0.8
H -0.2 3.0 0.8
H -1.0 -0.9 1.0
H 0.7 -1.5 1.3
H -1.1 -2.9 -0.2
H 0.6 -2.9 -0.6
H -1.6 -1.0 -1.6
H -0.4 -2.0 -2.7
H 0.4 0.5 -2.2

Product (Å), 10.1 kcal/mol from the start
C 1.5 1.1 1.8
C 0.9 1.1 0.4
C -0.5 1.9 0.5
N 0.7 -0.2 -0.2
C -0.0 -1.2 0.5
C -0.3 -2.3 -0.5
C -0.3 -1.5 -1.8
C 0.4 -0.3 -1.5
F -2.8 0.0 -1.3
H 0.9 0.5 2.5
H 2.5 0.5 1.7
H 1.7 2.1 2.1
H 1.5 1.7 -0.3
H -1.2 1.4 1.2
H -1.0 2.0 -0.5
H -0.3 2.9 0.8
H -1.0 -0.8 0.9
H 0.5 -1.6 1.4
H -1.3 -2.8 -0.4
H 0.5 -3.0 -0.5
H -2.0 -0.3 -1.6
H -0.5 -1.8 -2.8
H 0.7 0.5 -2.2

Bond lengths, start to saddle to product (Å; atoms in order): C7-H21 1.09, 1.15, 2.04; C8-F9 1.43, 2.76, 3.19; F9-H21 2.38, 1.62, 0.94